Computed reactions and their energies (gas phase, electronic energies; relative to separate molecules; ±0.9 kcal/mol)

Reactant: C/N=C\Cc1ccccc1.COO
Product: CNC(Cc1ccccc1)OOC
Reaction energy: -20.0 kcal/mol